Calculated start, saddle point and product (gas phase, electronic energies; ±1.4 kcal/mol)

N[C@H]1C(O)=CN(N)[C@H]1Cl → N.NC1=C(O)C=NC1Cl (loss of ammonia)

Start (Å)
N -1.12 0.51 -1.81
C -0.69 0.78 -0.45
C -1.12 -0.37 0.41
O -2.45 -0.56 0.59
C -0.08 -1.14 0.74
N 1.15 -0.64 0.21
N 2.24 -0.58 1.12
C 0.84 0.70 -0.26
Cl 1.77 1.12 -1.73
H -0.63 1.11 -2.46
H -2.10 0.71 -1.91
H -1.06 1.73 -0.05
H -2.60 -1.41 0.97
H -0.07 -2.09 1.25
H 1.90 -0.54 2.08
H 2.78 -1.44 1.03
H 1.16 1.43 0.48

Saddle point (Å), 46.4 kcal/mol above the start
N -0.84 1.17 -1.55
C -0.27 0.40 -0.49
C -0.91 -0.86 -0.12
O -2.23 -1.02 -0.22
C 0.06 -1.66 0.49
N 1.28 -1.15 0.40
N 0.77 1.05 2.10
C 1.19 -0.08 -0.60
Cl 1.53 -0.77 -2.22
H -0.78 2.16 -1.36
H -1.81 0.93 -1.69
H -0.18 0.93 0.52
H -2.49 -1.87 0.14
H -0.13 -2.56 1.07
H 1.32 0.21 2.30
H 1.47 1.75 1.87
H 1.94 0.68 -0.43

Product (Å), -29.0 kcal/mol from the start
N -0.21 0.82 -2.14
C 0.37 -0.01 -1.23
C -0.20 -0.71 -0.23
O -1.52 -0.73 0.11
C 0.85 -1.54 0.35
N 2.01 -1.40 -0.20
N -1.61 0.74 2.52
C 1.83 -0.37 -1.22
Cl 2.41 -0.90 -2.81
H 0.37 1.43 -2.69
H -1.14 1.15 -1.94
H -1.87 1.70 2.36
H -1.64 -0.25 0.95
H 0.71 -2.22 1.18
H -0.67 0.74 2.88
H -2.21 0.40 3.27
H 2.44 0.49 -0.94

Changing bonds at start, saddle and product (Å; atoms numbered as listed): C2–H12 1.09, 1.15, 4.56; N6–N7 1.42, 2.82, 5.01; N7–H12 4.19, 1.84, 1.01